Calculated reactions, lowest barriers found (gas phase, electronic energies; reactants and products apart)

Reactions of C=CC(=O)CC1CC1.CC(=O)O
- CC(=O)OCCC(=O)CC1CC1: reaction energy -14.8 ± 0.5 kcal/mol, activation energy 29.2 ± 0.5 kcal/mol


Reactions of CC(=O)/C=C/[SiH3].CC(=O)O
- CC(=O)CC([SiH3])OC(C)=O: reaction energy -10.9 ± 0.7 kcal/mol, activation energy 31.1 ± 0.7 kcal/mol
- CC(=O)OC(C[SiH3])C(C)=O: reaction energy -14.0 ± 0.7 kcal/mol, activation energy 35.0 ± 0.7 kcal/mol
- C=C(/C=C/[SiH3])OC(C)(O)O: reaction energy 13.6 ± 0.7 kcal/mol, activation energy 39.4 ± 0.7 kcal/mol
- C=C(O)OC([SiH3])CC(C)=O: reaction energy 15.3 ± 0.7 kcal/mol, activation energy 47.0 ± 0.7 kcal/mol
- C/C(O)=C/C([SiH3])CC(=O)O: reaction energy -10.2 ± 0.7 kcal/mol, activation energy 48.5 ± 0.7 kcal/mol
- CC(=O)CC([SiH3])CC(=O)O: reaction energy -20.4 ± 0.7 kcal/mol, activation energy 73.2 ± 0.7 kcal/mol


Reactions of CC(=O)/C=C/c1ccc(Cl)cc1.CC(=O)O
- CC(=O)OC(/C=C(/C)O)c1ccc(Cl)cc1: reaction energy -5.4 ± 1.1 kcal/mol, activation energy 23.6 ± 1.1 kcal/mol
- CC(=O)CC(OC(C)=O)c1ccc(Cl)cc1: reaction energy -11.1 ± 1.1 kcal/mol, activation energy 49.0 ± 1.1 kcal/mol
- CC(=O)/C=C/C1(OC(C)=O)C=CC(Cl)=CC1: reaction energy 24.5 ± 1.1 kcal/mol, activation energy 55.7 ± 1.1 kcal/mol


Reactions of C=CC(=O)CC(C)=O.CC(=O)O
- CC(=O)CC(=O)CCOC(C)=O: reaction energy -14.6 ± 0.5 kcal/mol, activation energy 33.0 ± 0.5 kcal/mol
- C=CC(C)=O.CC(=O)OC(C)=O: reaction energy 1.7 ± 0.5 kcal/mol, activation energy 64.8 ± 0.5 kcal/mol


Reactions of CC(=O)/C=C/CO.N
- CC(N)(O)/C=C/CO: reaction energy -4.8 ± 0.6 kcal/mol, activation energy 35.5 ± 0.6 kcal/mol
- CC(=O)C(N)CCO: reaction energy -17.3 ± 0.6 kcal/mol, activation energy 48.9 ± 0.6 kcal/mol


Reactions of CC(=O)/C=C\N(C)C.N
- CC(=O)CC(N)N(C)C: reaction energy -11.1 ± 0.6 kcal/mol, activation energy 49.7 ± 0.6 kcal/mol
- C/C(O)=C\C(N)N(C)C: reaction energy 1.3 ± 0.6 kcal/mol, activation energy 58.9 ± 0.7 kcal/mol